Calculated reactions and barriers (electronic energies, gas phase; products apart; closed-shell steps only; machine-learned potential)

reactant: C=C/C(=[CH:1]/S)[CH2:2][C:3](C)(C)[OH:4]
product: C=CC([CH2:1]S)=[CH2:2].C[C:3](C)=[O:4]
bonds: broken C2-C3, O4-H5; formed C1-H5
barrier: 197 ± 3 kJ/mol
reaction energy: +62 ± 3 kJ/mol

reactant: CC(C)(C/C(=C\S)[CH:2]=[CH2:1])[OH:3]
product: CC1(C)C/C(=C\S)[CH2:2][CH2:1][O:3]1
bonds: broken O3-H4; formed C1-O3, C2-H4
barrier: 276 ± 3 kJ/mol
reaction energy: -31 ± 3 kJ/mol

reactant: CC(O)(C/C(C=[CH2:1])=[CH:2]\S)[CH3:3]
product: C[C@@]1(O)C/C(=C/[CH3:1])[C@H:2](S)[CH2:3]1
bonds: broken C3-H4; formed C1-H4, C2-C3
barrier: 328 ± 9 kJ/mol
reaction energy: -49 ± 3 kJ/mol

reactant: C=C/C(=C/S)[CH2:1][C:2](C)(C)[OH:3]
product: C=C/C(=C/S)[CH3:1].C[C:2](C)=[O:3]
bonds: broken C1-C2, O3-H4; formed C1-H4
barrier: 363 ± 3 kJ/mol
reaction energy: +44 ± 3 kJ/mol

reactant: CC(C)[CH:2]([S:1]C)[NH2:3]
product: CC(C)[CH:2]=[NH:3].C[SH:1]
bonds: broken S1-C2, N3-H4; formed S1-H4
barrier: 197 ± 2 kJ/mol
reaction energy: +79 ± 2 kJ/mol

reactant: C[S:1][CH:2](N)[CH:3](C)C
product: C[C:3](C)=[CH:2]N.C[SH:1]
bonds: broken S1-C2, C3-H4; formed S1-H4
barrier: 221 ± 2 kJ/mol
reaction energy: +83 ± 2 kJ/mol

reactant: CS[CH:1]([NH2:2])[CH:3](C)C
product: CS[CH:1]=[C:3](C)C.[NH3:2]
bonds: broken C1-N2, C3-H4; formed N2-H4
barrier: 333 ± 2 kJ/mol
reaction energy: +55 ± 2 kJ/mol

reactant: CC(C(N)[S:2][CH3:1])[CH3:3]
product: C[C@@H]1[C@@H](N)[S:2][CH2:3]1.[CH4:1]
bonds: broken C1-S2, C3-H4; formed C1-H4, S2-C3
barrier: 391 ± 9 kJ/mol
reaction energy: +57 ± 2 kJ/mol

reactant: CS[CH:1](C(C)C)[NH2:2]
product: CS[C:1](C(C)C)=[NH:2].[H:3][H:4]
bonds: broken C1-H3, N2-H4; formed H3-H4
barrier: 405 ± 9 kJ/mol
reaction energy: +101 ± 2 kJ/mol

reactant: CS[CH:1]([NH2:2])[CH:3](C)C
product: CS[CH:1]=[NH:2].C[CH2:3]C
bonds: broken C1-C3, N2-H4; formed C3-H4
barrier: 439 ± 2 kJ/mol
reaction energy: +67 ± 2 kJ/mol

reactant: C[NH:1]/C(C#N)=C(/O)C(Cl)=[O:2]
product: C/[N:1]=C(C#N)/C(O)=C(/Cl)[OH:2]
bonds: broken N1-H3; formed O2-H3
barrier: 61 ± 3 kJ/mol
reaction energy: +52 ± 3 kJ/mol

reactant: C[NH:1]/C(C#N)=C(/O)[C:2](=O)[Cl:3]
product: C/[N:1]=C(\C#N)C(O)=[C:2]=O.[ClH:3]
bonds: broken N1-H4, C2-Cl3; formed Cl3-H4
barrier: 145 ± 3 kJ/mol
reaction energy: +145 ± 3 kJ/mol

reactant: CN/C(C#[N:1])=C(\C(=O)Cl)[OH:2]
product: CNC(=C=[NH:1])C(C(=O)Cl)=[O:2]
bonds: broken O2-H3; formed N1-H3
barrier: 234 ± 3 kJ/mol
reaction energy: +93 ± 3 kJ/mol

reactant: O=C(Cl)/C(O)=[C:3](/C#[N:4])[NH:2][CH3:1]
product: O=C(Cl)C(O)=[C:3]=C=[NH:4].[CH2:1]=[NH:2]
bonds: broken C1-H5, N2-C3; formed N4-H5
barrier: 353 ± 3 kJ/mol
reaction energy: +240 ± 3 kJ/mol

reactant: CSC1=C(S)[C:1](=O)[CH2:2][CH2:3]1
product: CS/C(C(S)=[C:1]=O)=[CH:3]/[CH3:2]
bonds: broken C1-C2, C3-H4; formed C2-H4
barrier: 429 ± 3 kJ/mol
reaction energy: +134 ± 3 kJ/mol

reactant: SC1=[C:2](S[CH3:1])CCC1=[O:3]
product: SC1=C([OH:3])CC[C:2]12S[CH2:1]2
bonds: broken C1-H4; formed C1-C2, O3-H4
barrier: 434 ± 3 kJ/mol
reaction energy: +52 ± 3 kJ/mol

reactant: CSC1=C(S)C(=[O:1])C[CH2:2]1
product: CSC1=[CH:2]CC([OH:1])=C1S
bonds: broken C2-H3; formed O1-H3
barrier: 437 ± 3 kJ/mol
reaction energy: +68 ± 3 kJ/mol

reactant: CCCC[C@H](C)[Si@@H:1](C)[CH2:2][OH:3]
product: CCCCC(C)[Si:1](C)=[CH2:2].[OH2:3]
bonds: broken Si1-H4, C2-O3; formed O3-H4
barrier: 305 ± 3 kJ/mol
reaction energy: +98 ± 3 kJ/mol

reactant: CCCC[C@H:1](C)[Si@H:2](CO)[CH3:3]
product: CCCC[CH2:1]C.OC[SiH:2]=[CH2:3]
bonds: broken C1-Si2, C3-H4; formed C1-H4
barrier: 391 ± 3 kJ/mol
reaction energy: +214 ± 3 kJ/mol

reactant: CC1(C)C[CH:1]2[NH:2]SN1C[O:3]2
product: CC1(C)C[CH:1]=[N:2]SN1C[OH:3]
bonds: broken C1-O3, N2-H4; formed O3-H4
barrier: 201 ± 3 kJ/mol
reaction energy: -13 ± 3 kJ/mol

reactant: CC1(C)N2C[O:3][CH:2](NS2)[CH2:1]1
product: CC1(C)N(C[OH:3])SN[CH:2]=[CH:1]1
bonds: broken C1-H4, C2-O3; formed O3-H4
barrier: 206 ± 3 kJ/mol
reaction energy: +26 ± 3 kJ/mol